Computed activation energies (gas phase, electronic energies; relative to separate molecules; from a machine-learned potential)

CSC(N)Cl.NC1=C=NSN1

| product | barrier (kJ/mol) | kind |
|---|---|---|
| CSC(N)Cl.N=c1cns[nH]1 | 9 ± 3 |  |

* * *

CC1=NC(C=S)=C=C1[SiH3]

| product | barrier (kJ/mol) | kind |
|---|---|---|
| CC1=C2[SiH2]C2C(C=S)=N1 | 98 ± 3 |  |
| CC1=C=C([SiH3])C(C=S)=N1 | 173 ± 9 | [1,5] shift of a group |

* * *

COCC=C=CB(O)O

| product | barrier (kJ/mol) | kind |
|---|---|---|
| C=C/C=C\B(O)O.C=O | 190 ± 3 | loss of formaldehyde |
| C#CCCOC.O=BO | 200 ± 3 |  |
| C=C/C=C/B(O)O.C=O | 205 ± 3 | loss of formaldehyde |
| C#CC=C.CO.O=BO | 211 ± 3 |  |
| C=[O+]C/C=C/C=[B-](O)O | 243 ± 9 | [1,5] hydrogen shift |
| C=C/C(=C/B(O)O)OC | 252 ± 3 | [1,3] shift of a group |
| C=CC#CB(O)O.CO | 257 ± 3 | loss of methanol |
| C=C=CCOC.O=BO | 280 ± 3 |  |
| COC1C=C1CB(O)O | 385 ± 3 |  |

* * *

CCC(CC)(CCl)C(Cl)N=O

| product | barrier (kJ/mol) | kind |
|---|---|---|
| CCC(=CCl)CC.O/N=C/Cl | 203 ± 3 |  |
| CCC(CC)(CCl)/C(Cl)=N\O | 252 ± 3 | [1,3] hydrogen shift |
| CCC(Cl)(CC)C(CCl)N=O | 291 ± 3 |  |

* * *

OC=C=COC(F)(F)F

| product | barrier (kJ/mol) | kind |
|---|---|---|
| C#CC=O.OC(F)(F)F | 173 ± 3 |  |
| O=C/C=C/OC(F)(F)F | 180 ± 3 | [1,3] hydrogen shift |
| C#CC(O)F.O=C(F)F | 213 ± 3 |  |
| O=C(F)F.OC=C=CF | 261 ± 3 |  |
| O=C/C(=C\O)C(F)(F)F | 323 ± 3 | [1,3] shift of a group |
| O=CC#COC(F)(F)F.[H][H] | 341 ± 3 | loss of hydrogen |

* * *

C/C=C/[C@H](CC)[C@](N)(O)OC

| product | barrier (kJ/mol) | kind |
|---|---|---|
| C/C=C/C(CC)C(N)=O.CO | 162 ± 3 | loss of methanol |
| C/C=C/C(CC)C(=O)OC.N | 172 ± 3 | loss of ammonia |
| C/C=C/C(CC)C(=N)OC.O | 207 ± 3 | loss of water |
| C/C=C/C(CC)C(=N)O.CO | 217 ± 3 | loss of methanol |
| C/C=C/CCC.COC(N)=O | 297 ± 3 |  |
| C/C=C/CCC.COC(=N)O | 418 ± 3 |  |

* * *

NC1(C(F)=C=O)CN1

| product | barrier (kJ/mol) | kind |
|---|---|---|
| NC1=C(F)C(=O)NC1 | 68 ± 2 | [1,3] shift of a group |
| N=C/C(N)=C(/F)C=O | 149 ± 9 |  |
| N=C(CN)C(F)=C=O | 165 ± 9 |  |
| N[C@]12CN1[C@@]2(F)C=O | 247 ± 9 |  |
| NC1=NC1.OC#CF | 265 ± 2 |  |
| N[C@]12CN1C(=O)[C@@H]2F | 318 ± 2 |  |

* * *

CCNC(=O)N(OC)C(C)N

| product | barrier (kJ/mol) | kind |
|---|---|---|
| C=CN.CCN/C(O)=N\OC | 194 ± 3 |  |
| CC/N=C(/O)N(OC)C(C)N | 213 ± 3 | [1,3] hydrogen shift |
| C=O.CCN/C(O)=N\C(C)N | 233 ± 3 | loss of formaldehyde |